Calculated reaction path (electronic energies, gas phase; ±0.03 eV)

CC#[O+].N#C/C=C/C#N → C=C=[O+]C(C#N)CC#N (addition)

Start (Å)
C -0.01 2.89 0.47
C -0.05 1.72 1.13
C -0.13 0.48 0.42
N -0.19 -0.53 -0.13
C 0.07 4.13 1.17
N 0.14 5.14 1.72
H -0.05 2.93 -0.61
H -0.03 1.67 2.21
C 0.40 -3.26 -0.84
C -0.73 -2.60 -1.43
O -1.64 -2.24 -1.98
H 1.29 -2.70 -1.12
H 0.42 -4.28 -1.21
H 0.26 -3.23 0.25

Saddle point (Å), 2.84 eV above the start
C -0.63 -0.50 -1.13
C 0.15 -1.13 -0.10
C 1.53 -1.41 -0.45
N 2.65 -1.56 -0.71
C -2.03 -0.41 -1.00
N -3.18 -0.34 -0.85
H -0.18 -0.18 -2.07
H -0.38 -1.94 0.40
C 0.60 1.30 1.71
C 0.16 1.68 0.51
O -0.24 1.72 -0.57
H -0.08 1.36 2.55
H 1.67 1.27 1.87
H 0.20 -0.34 0.77

Product (Å), 2.21 eV from the start
C -0.75 -0.31 -0.94
C -0.10 -1.39 -0.08
C 1.35 -1.28 -0.15
N 2.48 -1.02 -0.19
C -2.16 -0.13 -0.67
N -3.28 0.00 -0.40
H -0.53 -0.41 -2.00
H -0.45 -2.35 -0.47
C 1.08 1.68 1.44
C 0.47 1.33 0.37
O -0.10 1.08 -0.68
H 0.53 2.18 2.23
H 2.14 1.46 1.52
H -0.43 -1.31 0.96

Bond lengths, start to saddle to product (Å; atoms in order): C9–H14 1.09, 1.93, 3.39; C1–O11 5.91, 2.32, 1.55; C2–H14 5.04, 1.18, 1.09